Lowest calculated barriers found (electronic energies, gas phase; relative to separate molecules; from a machine-learned potential, ±4 kJ/mol)

Reactant: NC(=S)/N=C/P.OC1(F)CNN1
Product: N[C@](S)(/N=C/P)O[C@]1(F)CNN1
Barrier: 166 kJ/mol
Reaction energy: 28 kJ/mol

Reactant: NC(=S)/N=C/P.OC1(F)CNN1
Product: N/C(S)=N/[C@H](P)[C@@H]1NN[C@@]1(O)F
Barrier: 181 kJ/mol
Reaction energy: -66 kJ/mol